Computed reactant, transition state and product (electronic energies, gas phase; ±0.7 kcal/mol)

C=C1CC(C(C)=O)=C(N)S1 → C=C1C/C(=C(\C)O)C(=N)S1 ([1,5] hydrogen shift)

Start (Å)
C -1.14 1.80 2.51
C -0.75 1.35 1.32
C -0.00 0.06 1.05
C 0.06 -0.12 -0.44
C 0.62 -1.27 -1.11
C 1.16 -2.38 -0.25
O 0.67 -1.36 -2.35
C -0.43 0.94 -1.16
N -0.46 1.05 -2.49
S -1.06 2.25 -0.17
H -0.93 1.23 3.40
H -1.67 2.74 2.62
H 0.99 0.12 1.49
H -0.52 -0.76 1.54
H 1.52 -3.18 -0.88
H 0.38 -2.76 0.41
H 1.97 -2.01 0.38
H -0.08 0.26 -3.00
H -0.87 1.85 -2.94

Saddle point (Å), 7.7 kcal/mol above the start
C -1.16 1.84 2.53
C -0.77 1.38 1.34
C -0.02 0.09 1.09
C 0.06 -0.10 -0.40
C 0.58 -1.18 -1.09
C 1.15 -2.36 -0.37
O 0.60 -1.20 -2.38
C -0.45 0.98 -1.15
N -0.42 0.97 -2.46
S -1.08 2.28 -0.15
H -0.95 1.26 3.42
H -1.70 2.77 2.64
H 0.98 0.16 1.54
H -0.54 -0.73 1.59
H 1.47 -3.11 -1.09
H 0.40 -2.79 0.30
H 2.00 -2.06 0.24
H 0.10 -0.14 -2.72
H -0.80 1.75 -2.96

Product (Å), +3.4 kcal/mol from the start
C -1.16 1.82 2.53
C -0.77 1.39 1.33
C -0.02 0.10 1.05
C 0.05 -0.08 -0.44
C 0.58 -1.17 -1.06
C 1.13 -2.34 -0.31
O 0.64 -1.29 -2.39
C -0.47 1.03 -1.21
N -0.47 1.07 -2.49
S -1.09 2.30 -0.15
H -0.94 1.23 3.41
H -1.69 2.75 2.66
H 0.98 0.17 1.49
H -0.53 -0.73 1.54
H 1.46 -3.10 -1.01
H 0.38 -2.76 0.35
H 1.98 -2.03 0.30
H 0.25 -0.46 -2.77
H -0.87 1.91 -2.88

Bond lengths, start to saddle to product (Å; atoms in order): N9–H18 1.01, 1.25, 1.71; O7–H18 1.90, 1.22, 0.99